Calculated reaction energies (gas phase, no zero-point energy; reactants and products apart; closed-shell steps only; from a machine-learned potential, ±0.8 kcal/mol)

Reactant: O/N=C1/CCC2(CCC2)OC1
Product: [O-]/[NH+]=C1/CCC2(CCC2)OC1
Reaction energy: 11 kcal/mol

Reactant: O/N=C1/CCC2(CCC2)OC1
Product: C=C(CCC1(O)CCC1)N=O
Reaction energy: 24 kcal/mol

Reactant: O/N=C1/CCC2(CCC2)OC1
Product: C=CC1(C)CC/C(=N/O)CO1
Reaction energy: -1 kcal/mol

Reactant: O/N=C1/CCC2(CCC2)OC1
Product: O=NC1CCC2(CCC2)OC1
Reaction energy: 16 kcal/mol

Reactant: CC(O)/C=C/OCC(C)(N)N
Product: CC(=N)CO/C=C/C(C)O.N
Reaction energy: 15 kcal/mol

Reactant: CC(O)/C=C/OCC(C)(N)N
Product: CC(N)(N)CO[C@@H]1C[C@H](O)C1
Reaction energy: 6 kcal/mol

Reactant: C[C@]1([C@H]([SiH3])OCC(=O)F)CS1
Product: C/C1=C\OCC(F)O[SiH2]SC1
Reaction energy: -44 kcal/mol

Reactant: C[C@]1([C@H]([SiH3])OCC(=O)F)CS1
Product: C[C@]1([C@@H](OCC=O)[SiH2]F)CS1
Reaction energy: -33 kcal/mol

Reactant: C[C@]1([C@H]([SiH3])OCC(=O)F)CS1
Product: C[C@]1([C@H]2OC[C@H](F)O[SiH2]2)CS1
Reaction energy: -29 kcal/mol

Reactant: C[C@]1([C@H]([SiH3])OCC(=O)F)CS1
Product: C=C(CS)C([SiH3])OCC(=O)F
Reaction energy: 5 kcal/mol

Reactant: C[C@]1([C@H]([SiH3])OCC(=O)F)CS1
Product: C[C@@]1(F)CSC(=O)CO[C@H]1[SiH3]
Reaction energy: -7 kcal/mol

Reactant: C[C@]1([C@H]([SiH3])OCC(=O)F)CS1
Product: C/C(CS)=C(\[SiH3])OCC(=O)F
Reaction energy: 1 kcal/mol

Reactant: C[C@]1([C@H]([SiH3])OCC(=O)F)CS1
Product: C[C@]1([C@H]([SiH3])OC=C=O)CS1.F
Reaction energy: 39 kcal/mol

Reactant: CC(F)C=C(O)O
Product: C/C=C\C(=O)O.F
Reaction energy: -9 kcal/mol

Reactant: CC(F)C=C(O)O
Product: C/C=C/C(=O)O.F
Reaction energy: -11 kcal/mol

Reactant: CC(F)C=C(O)O
Product: C.O=C(O)/C=C\F
Reaction energy: 3 kcal/mol

Reactant: CC(C)(F)C=S.CC(N)C(=N)F
Product: CC(NSCC(C)(C)F)C(=N)F
Reaction energy: -14 kcal/mol

Reactant: C=CC1OC=C1C
Product: C=C/C=C(\C)C=O
Reaction energy: -28 kcal/mol

Reactant: C=CC1OC=C1C
Product: C=C/C=C(/C)C=O
Reaction energy: -29 kcal/mol

Reactant: C=CC1OC=C1C
Product: C=C=CO/C=C/C
Reaction energy: 9 kcal/mol

Reactant: C[C@H]1N[C@H]2CC=C2O1
Product: C/C=[NH+]/[CH-]CC=C=O
Reaction energy: 12 kcal/mol

Reactant: C[C@H]1N[C@H]2CC=C2O1
Product: C=CC1=CNC(C)O1
Reaction energy: -24 kcal/mol

Reactant: C[C@H]1N[C@H]2CC=C2O1
Product: C/C=N/C1CCC1=O
Reaction energy: -24 kcal/mol

Reactant: CCCB(N)C(=N)PC
Product: CCCB(N)C1(C)NP1
Reaction energy: 2 kcal/mol

Reactant: CCCB(N)C(=N)PC
Product: CCC[B-](=N)C#[NH+].CP
Reaction energy: 63 kcal/mol

Reactant: CCCB(N)C(=N)PC
Product: CCCB(N)C#N.CP
Reaction energy: -3 kcal/mol